Computed activation energies (gas phase, no zero-point energy; relative to separate molecules; closed-shell steps only)

Reactant: CO[C@H](C)[C@]1(C=N)CCN1
Product: CO[C@H](C)[C@]1([C-]=N)CC[NH2+]1
Barrier: 69.5 ± 0.7 kcal/mol

---

Reactant: C[C@]1(F)C(=O)[C@H]2C[C@H]21
Product: C/C(F)=C/CC=C=O
Barrier: 30.3 ± 0.6 kcal/mol

Reactant: C[C@]1(F)C(=O)[C@H]2C[C@H]21
Product: C=C1C(=O)[C@H]2C[C@@H]12.F
Barrier: 60.7 ± 0.6 kcal/mol

Reactant: C[C@]1(F)C(=O)[C@H]2C[C@H]21
Product: CC1(F)C=CCC1=O
Barrier: 64.5 ± 2.1 kcal/mol

Reactant: C[C@]1(F)C(=O)[C@H]2C[C@H]21
Product: C[C@]1(F)C(O)=C2C[C@H]21
Barrier: 79.3 ± 0.6 kcal/mol

Reactant: C[C@]1(F)C(=O)[C@H]2C[C@H]21
Product: CC(F)(C=O)C1C=C1
Barrier: 85.2 ± 0.6 kcal/mol

---

Reactant: NC1=NCCO1.OC/C(O)=C/S
Product: OC[C@H](O)[C@@H](S)NC1=NCCO1
Barrier: 59.0 ± 0.8 kcal/mol

---

Reactant: OC1COC=C(C=S)N1O
Product: O[C@H]1CO[C@@H](O)C(C=S)=N1
Barrier: 49.5 ± 0.7 kcal/mol

Reactant: OC1COC=C(C=S)N1O
Product: O.OC1=NC(C=S)=COC1
Barrier: 53.1 ± 2.1 kcal/mol

Reactant: OC1COC=C(C=S)N1O
Product: ON1/C(=C\S)[C@H]2OC[C@@H]1O2
Barrier: 55.9 ± 0.7 kcal/mol

Reactant: OC1COC=C(C=S)N1O
Product: O=CCOC/C(C=S)=N/O
Barrier: 57.9 ± 0.7 kcal/mol

Reactant: OC1COC=C(C=S)N1O
Product: ON1[C@H]2CO[C@H](O2)[C@H]1C=S
Barrier: 70.0 ± 0.7 kcal/mol

---

Reactant: C[C@@]1(Br)OC(=O)C[C@]1(C)C=O
Product: Br.C=C1OC(=O)CC1(C)C=O
Barrier: 35.9 ± 0.8 kcal/mol

Reactant: C[C@@]1(Br)OC(=O)C[C@]1(C)C=O
Product: C=C(Br)OC(=O)C/C(C)=C/O
Barrier: 66.0 ± 0.8 kcal/mol

Reactant: C[C@@]1(Br)OC(=O)C[C@]1(C)C=O
Product: C=C(Br)C(C)(C=O)CC(=O)O
Barrier: 72.3 ± 0.8 kcal/mol

Reactant: C[C@@]1(Br)OC(=O)C[C@]1(C)C=O
Product: C[C@@H]1CC(=O)O[C@@]1(C)Br.[C-]#[O+]
Barrier: 79.3 ± 0.8 kcal/mol

Reactant: C[C@@]1(Br)OC(=O)C[C@]1(C)C=O
Product: C=C1CC(=O)OC1(C)Br.C=O
Barrier: 80.2 ± 0.8 kcal/mol

---

Reactant: C/C=C\OC=N.OC1C=NSS1
Product: C=C[C@H](OC=N)[C@@H]1NSS[C@H]1O
Barrier: 36.0 ± 0.9 kcal/mol

Reactant: C/C=C\OC=N.OC1C=NSS1
Product: C=C[C@H](OC=N)N1C[C@H](O)SS1
Barrier: 40.5 ± 0.8 kcal/mol

Reactant: C/C=C\OC=N.OC1C=NSS1
Product: C/C=C\OC(N)N1C=C(O)SS1
Barrier: 45.7 ± 0.8 kcal/mol

Reactant: C/C=C\OC=N.OC1C=NSS1
Product: C/C=C\O.N=COC1C=NSS1
Barrier: 56.7 ± 0.8 kcal/mol

---

Reactant: C=C1N(C)SC1([SiH3])N=S
Product: C=C(C([SiH3])=[N+]=S)N(C)[S-]
Barrier: 13.4 ± 2.1 kcal/mol

Reactant: C=C1N(C)SC1([SiH3])N=S
Product: C/N=C(\C[SiH3])C1=NSS1
Barrier: 19.5 ± 2.2 kcal/mol

Reactant: C=C1N(C)SC1([SiH3])N=S
Product: C=C1/C(=N\S[SiH3])SN1C
Barrier: 24.3 ± 2.1 kcal/mol

---

Reactant: O=NC1(F)CCCN1
Product: F.O=NC1=NCCC1
Barrier: 42.4 ± 0.6 kcal/mol

Reactant: O=NC1(F)CCCN1
Product: F.O=NC1=CCCN1
Barrier: 48.3 ± 0.6 kcal/mol

Reactant: O=NC1(F)CCCN1
Product: C=CCC(N)(F)N=O
Barrier: 84.9 ± 0.6 kcal/mol

Reactant: O=NC1(F)CCCN1
Product: N=C(CCCF)N=O
Barrier: 92.2 ± 2.1 kcal/mol

Reactant: O=NC1(F)CCCN1
Product: CCC/N=C(\F)N=O
Barrier: 110.0 ± 0.6 kcal/mol